[3,3] sigmatropic shift: 25 computed examples (electronic energies, gas phase; ±0.7 kcal/mol)

(barrier, reaction energy; kcal/mol)
- C=CCS/C=C/C(F)F → C=CCC(C=S)C(F)F: 26, -1
- C=CCS/C=C/C(C)C → C=CCC(C=S)C(C)C: 27, 0
- C=CC(Br)S/C=C/S(C)=O → CS(=O)C(C=S)C/C=C\Br: 27, -4
- C=CSC(C=C)C(=O)OC → COC(=O)/C=C/CCC=S: 27, -6
- C=CSC(C=C)OC(C)=O → CC(=O)O/C=C\CCC=S: 28, -5
- C#CC(C=C)SC=C → C#C/C=C/CCC=S: 28, -7
- C=CSC(O)C=C → O/C=C\CCC=S: 28, -5
- C=CC(SC)S/C=C\N → CS/C=C/CC(N)C=S: 28, 0
- C=CC(S/C=C\CF)C(N)=O → NC(=O)/C=C\CC(C=S)CF: 29, -5
- C=CC(O)S/C=C/C(C)C → CC(C)C(C=S)C/C=C/O: 29, -2
- C=CSC(C=C)CF → FC/C=C\CCC=S: 29, -2
- C=CC(S/C=C/NC(C)=O)C(C)C → CC(=O)NC(C=S)C/C=C\C(C)C: 30, -3
- C=CC(C#N)S/C=C/Oc1ccccc1 → N#C/C=C\CC(C=S)Oc1ccccc1: 30, -5
- C=CCS/C=C/c1ccc(C)cc1 → C=CCC(C=S)c1ccc(C)cc1: 31, 2
- C=CCS/C=C/CCl → C=CCC(C=S)CCl: 31, -1
- C=CSC(C=C)c1cccs1 → C=C/C=C1/SC=CC1CC=S: 32, 10
- C=CC(S/C=C/C(C)C)[N+](=O)[O-] → C=C/C=[N+](\[O-])OC(C=S)C(C)C: 32, 13
- C=CC(Br)S/C=C/c1ccc(C)cc1 → Cc1ccc(C(C=S)C/C=C/Br)cc1: 32, 0
- C=CSC(C=C)c1cccs1 → C=C/C=C1\SC=CC1CC=S: 33, 10
- C=CSC(C=C)C=O → C=C/C=C/OCC=S: 33, 11
- C=CN(Br)C(C#CO)ON → NOC=C=C(O)C/C=N\Br: 34, -23
- C=CC/C=C\SC(C#N)C=C → C=CC=C=NC(C=S)CC=C: 34, 23
- C=C[C@H](S/C=C/CCO)[C@@H]1CO1 → OCC[C@@H](C=S)C/C=C\[C@@H]1CO1: 35, 3
- C#CCC(C=C)S/C=C\Br → C=C=CC/C=C/S/C=C\Br: 36, -1
- C=CSC(C=C)c1ccc(F)cc1 → C=C/C=C1/C=CC(F)=CC1CC=S: 39, 22